Lowest calculated barriers found (electronic energies, gas phase; relative to separate molecules; closed-shell steps only)

Start: C=C=C(O)ON.N#CO

| product | reaction energy (kcal/mol) | barrier (kcal/mol) | kind |
|---|---|---|---|
| C=CC(O)(ON)OC#N | -44.2 ± 0.6 | -0.6 ± 0.6 | addition |

---

Start: CC(C)[C@]1(C)CSC[C@H]1N

| product | reaction energy (kcal/mol) | barrier (kcal/mol) | kind |
|---|---|---|---|
| CSCC(C)(C=N)C(C)C | 14.9 ± 0.7 | 98.7 ± 0.7 |  |
| CC(C)C(C)CSCC=N | 14.9 ± 0.7 | 99.3 ± 0.7 |  |

---

Start: N/C(O)=C(/N)S.Nc1ccnoc1=O

| product | reaction energy (kcal/mol) | barrier (kcal/mol) | kind |
|---|---|---|---|
| NC(=O)[C@](N)(S)[C@]1(N)CC=NOC1=O | -21.9 ± 1.0 | 22.6 ± 1.0 | addition |
| N[C@H]1C(=O)ON=C[C@@H]1[C@](N)([S-])C(=[NH2+])O | 1.0 ± 1.0 | 24.3 ± 1.1 | addition |
| NC(=S)[C@](N)(O)[C@H]1C=NOC(=O)[C@@H]1N | -19.1 ± 1.0 | 29.2 ± 1.1 | addition |
| N=C(S)[C@](N)(O)[C@@]1(O)ON=CC=C1N | 3.6 ± 1.0 | 38.0 ± 1.0 | addition |
| NC1=CC=NOC1(O)N/C(S)=C(/N)O | 1.0 ± 1.0 | 42.4 ± 1.0 | addition |
| N/C(O)=C(\S)NC1(N)CC=NOC1=O | -1.9 ± 1.0 | 59.5 ± 1.1 | addition |

---

Start: C=C=C=C(N=C)N=O

| product | reaction energy (kcal/mol) | barrier (kcal/mol) | kind |
|---|---|---|---|
| C=C=C1CN=C1N=O | -2.4 ± 2.1 | 34.3 ± 2.1 | ring closure (ring of 4) |
| O=NC1=NCCC#C1 | 14.3 ± 0.6 | 36.8 ± 0.6 | ring closure (ring of 6) |
| C#CC1=C(N=O)N1C | 45.9 ± 2.1 | 67.1 ± 2.1 |  |